[R]CC(=O)C=C with hydrogen sulfide (addition): computed barriers for 5 substituents R (gas phase, no zero-point energy; relative to separate molecules; lowest routes found; from a machine-learned potential, ±0.7 kcal/mol)

R = carboxy: C=CC(=O)CC(=O)O.S → O=C(O)C/C(O)=C/CS

| R | barrier (kcal/mol) | reaction energy (kcal/mol) |
|---|---|---|
| benzyl | 21.4 | -12.1 |
| tert-butyl | 21.5 | -12.1 |
| isopropyl | 22.4 | -10.8 |
| carboxy | 22.8 | -12.6 |
| aminomethyl | 23.2 | -8.2 |